Calculated relative energies of isomers, kJ/mol (gas phase, electronic energies; best shapes found)

C/C=C/C=N < C/C=C\C=N < C=C/C=C/N < CC=C=CN < CC#CCN
0, 8 ± 1, 10 ± 2, 81 ± 1, 83 ± 1

CC1CC=C(C=N)C1 < C=C(C)C/C=C/C=N < C=C(C)CC=C=CN < C[C@@]12CC=C(C1)[C@@H]2N
0, 74 ± 2, 153 ± 2, 380 ± 9

CCC1(Cl)COCC(=O)C1 < CC[C@@]1(C)CO[C@H]1C(=O)Cl < CC[C@@H](C)[C@@H](Cl)OC=C=O < CCC(C)(Cl)COC=C=O < CC[C@@](C)(Cl)[C@H]1O[C]CO1
0, 57 ± 3, 125 ± 3, 132 ± 3, 218 ± 3

O=C1CCCCS1 < CC1CCC(=S)O1 < OC1=CCCCS1 < OC1CCC(=S)C1 < C=CCCC(=O)S < OC1CC=CCS1 < C=CCCC(O)=S < C=CCSC(=C)O
0, 34 ± 2, 63 ± 2, 65 ± 2, 75 ± 2, 80 ± 2, 85 ± 2, 153 ± 2

C=C[C@@H]1C[C@H]1C#N < C=C=CCCC#N < C=C=NC(=C)C=C < C=C=CCC=C=N
0, 23 ± 2, 87 ± 2, 139 ± 2

O=C=NOCC=O < O=[N+]1COC=C1[O-] < O=NC1=COCO1 < O=NC(=O)C1CO1 < O=N/C(O)=C1/CO1 < O=[NH+]/C([O-])=C1\CO1
0, 68 ± 9, 78 ± 9, 121 ± 9, 153 ± 9, 210 ± 9

C=C=C[Si](C)(N)Cl < C#CC[Si](C)(N)Cl < C[Si]1(N)C/C1=C/Cl
0, 11 ± 2, 205 ± 2

C=C=CCc1ccc(F)cc1 < C#CCC1C=C(F)C=CC1=C < F[C@@]12C3=CCC4=C[C@@H]1[C@@H]2[C@H]4C3
0, 127 ± 3, 287 ± 3

OC(=S)C1COCCN1O < C/C(C(O)=S)=[N+](\[O-])CCO < O/C(S)=C1/CC(O)CN1O < C/C(C(=O)[S-])=[N+](/O)CCO < C=C(C(=O)S)N(O)CCO < C=C(C(O)=S)N(O)CCO
0, 10 ± 3, 25 ± 3, 32 ± 3, 33 ± 3, 39 ± 3

CCC(=O)C(C)CC=O < CCC1=C(C)CC(O)O1 < CCC(OC=O)=C(C)C < CC/C(O)=C(\C)CC=O < CCC(=O)C(C)/C=C/O
0, 9 ± 2, 14 ± 2, 39 ± 2, 40 ± 2